Easiest reactions found, calculated (electronic energies, gas phase; relative to separate molecules; products apart, ions in contact; closed-shell steps only; from a machine-learned potential, ±0.6 kcal/mol)

CN=C=C(C)/C=C\O
→ C/N=C\C(C)=C/C=O: activation energy 28.1 kcal/mol, energy change -10.7 kcal/mol  ([1,5] hydrogen shift)
→ C/N=C1/[C@@H](C)[C@@H]1C=O: activation energy 38.0 kcal/mol, energy change 5.3 kcal/mol
→ C/N=C1/C(C)=CC1O: activation energy 44.0 kcal/mol, energy change -0.7 kcal/mol  (ring closure (ring of 4))
→ C/N=C/C(C)=C/C=O: activation energy 57.6 kcal/mol, energy change -15.7 kcal/mol  ([1,5] hydrogen shift)
→ C=N[C]/C(C)=C\CO: activation energy 60.7 kcal/mol, energy change 24.3 kcal/mol  ([1,6] hydrogen shift)
→ C=N/C=C(C)\C=C/O: activation energy 68.8 kcal/mol, energy change -14.4 kcal/mol  ([1,3] hydrogen shift)
→ C=N/C=C(C)/C=C\O: activation energy 75.6 kcal/mol, energy change -8.0 kcal/mol  ([1,3] hydrogen shift)

CN(N)C#N.O=c1[nH]scc1Cl
→ CN(N)C(=N)Oc1nscc1Cl: activation energy 12.7 kcal/mol, energy change -19.8 kcal/mol  (addition)

C/C=C(\O)C(Cl)(CC)OC
→ C=O.CC/C(O)=C(\Cl)CC: activation energy 55.5 kcal/mol, energy change 15.7 kcal/mol  (loss of formaldehyde)
→ C=O.CC/C(O)=C(/Cl)CC: activation energy 58.9 kcal/mol, energy change 12.0 kcal/mol  (loss of formaldehyde)
→ CCC(=O)C(Cl)(CC)OC: activation energy 74.7 kcal/mol, energy change -7.9 kcal/mol  ([1,3] hydrogen shift)
→ CCC(Cl)(/C=C(/C)O)OC: activation energy 125.7 kcal/mol, energy change -4.8 kcal/mol

CC/C(=C/CBr)NC
→ C=C/C(CC)=[NH+]/C.[Br-]: activation energy 8.0 kcal/mol, energy change 2.5 kcal/mol  (dissociation)
→ CCC(/C=C\Br)=N\C.[H][H]: activation energy 72.5 kcal/mol, energy change 37.2 kcal/mol  (loss of hydrogen)